Lowest calculated barriers found (electronic energies, gas phase; relative to separate molecules; machine-learned potential)

reaction, barrier, reaction energy (kcal/mol)
CCC1=C(C)NO1 >> CCC(=O)C(C)=N  19 ± 1  -62 ± 1
C=NCC(O)O.CC(N)NCP >> CC(N)NCPCNCC(O)O  40 ± 1  -21 ± 1
C=C1NC1CBr >> N=C1CC1CBr  40 ± 2  -6 ± 1
C=C1NC1CBr >> C=C=NCCBr  56 ± 1  -13 ± 1
C=C1NC1CBr >> BrC[C@@H]1[C@H]2CN12  69 ± 1  7 ± 1
CC(C)=NC=N.FC/C(Cl)=C\Cl >> CC(C)(NC=N)C(Cl)/C(Cl)=C/F  35 ± 1  -22 ± 1
CC(C)=NC=N.FC/C(Cl)=C\Cl >> CC(C)(N=C=N)[C@@H](Cl)[C@@H](Cl)CF  42 ± 1  -27 ± 1
CC(C)=NC=N.FC/C(Cl)=C\Cl >> CC1(C)N=CN[C@@](Cl)(CF)[C@H]1Cl  52 ± 1  -41 ± 1